Calculated reactions, lowest barriers found (gas phase, electronic energies; reactants and products apart; closed-shell steps only; ±3 kJ/mol)

reaction, barrier, reaction energy (kJ/mol)
C1=CONC1.COC1CCN1>>CO[C@H]1CCN1[C@H]1CCNO1  196  -117
C1=CONC1.COC1CCN1>>C=CCN=O.COC1CCN1  309  55
C=NP(C)CO.O=C=C1CCN1>>C=[N+](/C([O-])=C1/CCN1)P(C)CO  -26  -44
COC(N)(CC(F)(F)F)OC>>CO.COC(=N)CC(F)(F)F  205  37
COC(N)(CC(F)(F)F)OC>>COC(=CC(F)(F)F)OC.N  290  89
COC(N)(CC(F)(F)F)OC>>CC(F)(F)F.COC(=N)OC  290  16
COC(N)(CC(F)(F)F)OC>>CN.COC(=O)CC(F)(F)F  297  -22
COC(N)(CC(F)(F)F)OC>>COC(N)(C=C(F)F)OC.F  308  137
COC(N)(CC(F)(F)F)OC>>COC.NC(=O)CC(F)(F)F  312  -17